Easiest reactions found, calculated (gas phase, no zero-point energy; reactants and products apart; machine-learned potential)

{"reactant": "C=NCN.[SiH4]", "reactions_kcal_mol": [{"product": "C=NCN[SiH3].[H][H]", "barrier": 45.2, "reaction_energy": -5.5, "error": 0.3}, {"product": "[CH2-][NH+]([SiH3])CN", "barrier": 45.3, "reaction_energy": 26.0, "error": 0.4, "type": "addition"}, {"product": "CN([SiH3])CN", "barrier": 46.8, "reaction_energy": -37.3, "error": 0.4, "type": "addition"}]}

{"reactant": "C=C(/C=C/C)[SiH2]C", "reactions_kcal_mol": [{"product": "C[SiH2]C1=CC(C)C1", "barrier": 44.6, "reaction_energy": 10.0, "error": 0.5, "type": "ring closure (ring of 4)"}, {"product": "C=C/C=C(\\C)[SiH2]C", "barrier": 72.2, "reaction_energy": 0.8, "error": 0.5, "type": "[1,5] hydrogen shift"}, {"product": "C/C=C/C1(C)C[SiH2]1", "barrier": 74.2, "reaction_energy": 21.0, "error": 2.1}]}

{"reactant": "C/N=C\\C(C)=O", "reactions_kcal_mol": [{"product": "C=N/C=C(/C)O", "barrier": 34.6, "reaction_energy": -2.2, "error": 0.4, "type": "[1,5] hydrogen shift"}, {"product": "C.C=NC=C=O", "barrier": 81.7, "reaction_energy": 23.6, "error": 0.4, "type": "loss of methane"}]}

{"reactant": "CB1OCCC=C1C(=O)Cl", "reactions_kcal_mol": [{"product": "CB1OCCC2OC(Cl)=C12", "barrier": 53.2, "reaction_energy": 34.7, "error": 0.7, "type": "ring closure (ring of 4)"}, {"product": "CB1OCCC=C=C(Cl)O1", "barrier": 56.0, "reaction_energy": 20.0, "error": 0.7, "type": "[1,3] shift of a group"}, {"product": "CB1[OH+]CC=C/C1=C(/[O-])Cl", "barrier": 64.6, "reaction_energy": 45.8, "error": 0.7, "type": "hydrogen shift"}, {"product": "CB1OCCC=C1Cl.[C-]#[O+]", "barrier": 67.3, "reaction_energy": 12.6, "error": 0.7, "type": "loss of carbon monoxide"}, {"product": "CB1OCC=C/C1=C(\\O)Cl", "barrier": 72.6, "reaction_energy": 14.7, "error": 0.7, "type": "[1,5] hydrogen shift"}, {"product": "CB1OCC=C/C1=C(/O)Cl", "barrier": 96.0, "reaction_energy": 13.7, "error": 0.7, "type": "[1,5] hydrogen shift"}]}